Isomers, calculated energies in kJ/mol (electronic energies, gas phase; best shapes found; ±2 kJ/mol)

| isomer | energy |
|---|---|
| C=NOC(N)SBr | 0 |
| BrC1ONCNS1 | 39 |
| C=NOC(Br)SN | 40 |

---

| isomer | energy |
|---|---|
| C/C=C/c1ncn[nH]1 | 0 |
| C/C=C/c1nnc[nH]1 | 27 |
| CC=C=C1NC=NN1 | 202 |
| CC=C=C1N[C]NN1 | 316 |

---

| isomer | energy |
|---|---|
| C/C(=C\C=O)P(C)C | 0 |
| C=C(CC=O)P(C)C | 19 |
| CP(C)C1=CCOC1 | 21 |
| C=C=CCOP(C)C | 75 |
| C=C(C1CO1)P(C)C | 106 |

---

| isomer | energy |
|---|---|
| CPC(=N)N(C)CN | 0 |
| C/P=C(/N)N(C)CN | 25 |
| CN(CN)C1NP1C | 52 |

---

| isomer | energy |
|---|---|
| CCOC1(Cl)CC=NC1 | 0 |
| CCOC1=CNC(Cl)C1 | 18 |
| CCOC1C=[NH+][C-](Cl)C1 | 168 |

---

| isomer | energy |
|---|---|
| CC[C@@H]1C[C@@H](C)ONC1=S | 0 |
| CC[C@@H]1C[C@@H](C)ON=C1S | 13 |
| C/C=C\C(CC)/C(S)=N\O | 64 |
| C/C=C/[C@@H](CC)[C@@H](S)N=O | 134 |
| C=CC[C@@H](CC)[C@@H](S)N=O | 146 |
| CCC1=C([SH2+])[N-]OC(C)C1 | 318 |